Calculated reactions, lowest barriers found (electronic energies, gas phase; reactants and products apart; from a machine-learned potential, ±3 kJ/mol)

# CCO.COC(=O)OCN

| product | reaction energy (kJ/mol) | barrier (kJ/mol) | kind |
|---|---|---|---|
| CCOC(=O)OCN.CO | 7 | 229 |  |
| COC(=O)C(C)O.NCO | 15 | 358 |  |
| CO.NCOC(=O)CCO | 40 | 371 |  |


# C/N=C(/N)C(CCl)NC

| product | reaction energy (kJ/mol) | barrier (kJ/mol) | kind |
|---|---|---|---|
| CNC(=N)C(CCl)NC | -16 | 197 | [1,3] hydrogen shift |


# COC[C@@H]1O[C@@]1(C)S

| product | reaction energy (kJ/mol) | barrier (kJ/mol) | kind |
|---|---|---|---|
| COCC(O)C(C)=S | -71 | 145 |  |
| COCC(=O)C(C)=S.[H][H] | 44 | 237 | loss of hydrogen |
| COCCOC(C)=S | -81 | 268 |  |
| C.COCC1OC1=S | 67 | 401 | loss of methane |


# COC(=O)OCCO.CS

| product | reaction energy (kJ/mol) | barrier (kJ/mol) | kind |
|---|---|---|---|
| COC(O)(OCCO)SC | 37 | 170 | addition |
| CO.CSC(=O)OCCO | 16 | 199 |  |
| COC(=O)O.CSCCO | -38 | 297 |  |
| COC(=O)CS.OCCO | 26 | 357 |  |